Easiest reactions found, calculated (electronic energies, gas phase; products apart; closed-shell steps only)

reaction, reaction energy, barrier (kcal/mol)
C=CCC(C)CCF >> C/C=C/CF.C=CC  22.8 ± 0.6  58.6 ± 0.6
C=CCC(C)CCF >> C=CC.C=CCCF  24.3 ± 0.6  60.4 ± 0.6
C=CCC(C)CCF >> C=CCC(C)C=C.F  12.8 ± 0.6  61.3 ± 0.6
C=CCC(C)CCF >> C[C@H]1CCC[C@@H](F)C1  -26.0 ± 0.6  102.6 ± 0.6
C=CCC(C)CCF >> C[C@H]1CCC[C@H](F)C1  -25.9 ± 0.6  104.2 ± 0.6
C=CCC(C)CCF >> C[C@H]1CCC[C@@H]1CF  -16.7 ± 0.6  104.5 ± 0.6
C=CCC(C)CCF >> FCCC1CCCC1  -15.1 ± 0.6  106.1 ± 0.6
C/C(=N\S)N(C)C >> CC(N[S-])=[N+](C)C  5.4 ± 0.5  45.7 ± 0.5
C/C(=N\S)N(C)C >> C=C([N-]S)[NH+](C)C  41.5 ± 0.5  67.2 ± 0.5
C/C(=N\S)N(C)C >> C/N=C(\C)N(C)S  2.8 ± 0.5  69.7 ± 0.5
C#CC(C)(CCC)NC >> C=C=C(C)NC.C=CC  19.8 ± 0.7  56.0 ± 0.7
C#CC(C)(CCC)NC >> C=C1CCCC1(C)NC  -28.6 ± 0.6  86.0 ± 0.6
C#CC(C)(CCC)NC >> C=C1N(C)C1(C)CCC  2.5 ± 0.6  88.6 ± 2.1
C=C(OC)C(C)C=N >> C=C(OC)/C(C)=C\N  -3.3 ± 0.6  68.1 ± 0.6
C=C(OC)C(C)C=N >> CCC(=O)C(C)C=N  -21.1 ± 0.6  76.4 ± 0.6
C=C(OC)C(C)C=N >> CO[C@H]1CN=C[C@H]1C  -8.7 ± 0.6  99.2 ± 0.6
COC1=C(C)C(C)(C=O)C1 >> C=C(OC)/C(C)=C(/C)C=O  -6.5 ± 0.4  27.8 ± 0.4
COC1=C(C)C(C)(C=O)C1 >> C=C1[C@]2(C)C[C@@]1(OC)[C@@H]2O  30.1 ± 0.4  55.1 ± 0.5
COC1=C(C)C(C)(C=O)C1 >> COC1=C[C@]2(C)[C@H](O)[C@]12C  27.9 ± 0.4  57.9 ± 0.5
COC1=C(C)C(C)(C=O)C1 >> COC1=C[C@]2(C)CO[C@]12C  19.6 ± 0.4  75.2 ± 0.4
COC1=C(C)C(C)(C=O)C1 >> C=C1C(OC)=CC1(C)CO  12.7 ± 0.4  77.3 ± 0.4
C=C=C(C)C(CC)[SiH](C)C >> C=C.C=C/C(C)=C/[SiH](C)C  10.8 ± 0.7  54.4 ± 0.7